Isomers, calculated energies in kJ/mol (electronic energies, gas phase; best shapes found; ±3 kJ/mol)

C/N=C(/C(C)=O)C(N)=O < C/N=C(\C(=N)O)C(C)=O < C/N=C1\C(=O)NC1(C)O < C/[NH+]=C(\C(=N)[O-])C(C)=O < CN=C=C(O)NC(C)=O < C=NC1=C(O)NC1(C)O
0, 51, 64, 109, 124, 170

CCCCC(=O)NP(C)(C)=O < CP(C)(=O)CCCCC(N)=O < C=P(C)(O)CCCCC(N)=O < CP1(C)=CCCCC(N)(O)O1
0, 28, 199, 241